Loss of isocyanic acid: 10 computed examples (gas phase, electronic energies; products apart; closed-shell steps only; ±0.02 eV)

(reaction energy, barrier; eV)
CC1=C(C(=N)O)CCC1 → CC1=CCCC1.N=C=O: 0.36, 3.23
NC(=O)C[SiH2]CCO → C[SiH2]CCO.N=C=O: 0.69, 3.67
NC(=O)C[SiH2]C1CC1 → C[SiH2]C1CC1.N=C=O: 0.69, 3.55
CSCNC(N)=O → CSCN.N=C=O: 1.05, 2.39
N#CON1C=NCC1 → C1=NC=NC1.N=C=O: -2.30, 0.51
COPSC(CSC)OC#N → COPS/C=C/SC.N=C=O: -0.40, 1.26
O=C=NC1CCC1 → C1=CCC1.N=C=O: 1.04, 3.24
O=C=NC1(S)CCO1 → N=C=O.S=C1CCO1: 0.11, 1.83
CC(C=O)(N=O)OC#N → C=C(C=O)N=O.N=C=O: -0.53, 1.46
NC(=O)C[SiH2]CO → C[SiH2]CO.N=C=O: 0.85, 3.83